Easiest reactions found, calculated (electronic energies, gas phase; reactants and products apart; closed-shell steps only; machine-learned potential, ±3 kJ/mol)

# C=CC(C)N1OS1.CNC(C)PN

| product | barrier (kJ/mol) | reaction energy (kJ/mol) |
|---|---|---|
| C[C@@H](PN)N(C)CC[C@H](C)N1OS1 | 175 | -67 |

# C=C[C@@H]1C[C@H]1Br.S=C[C@@]12C[C@@H]1S2

| product | barrier (kJ/mol) | reaction energy (kJ/mol) |
|---|---|---|
| S[C@@H](C/C=C1/C[C@H]1Br)[C@@]12C[C@@H]1S2 | 108 | -49 |
| Br[C@@H]1C/C1=C/CSC[C@@]12C[C@@H]1S2 | 117 | -40 |

# C=C/C=C/OC(C)=O.NN

| product | barrier (kJ/mol) | reaction energy (kJ/mol) |
|---|---|---|
| C=CCC(NN)OC(C)=O | 207 | -84 |

# C=C(C)CC(=O)O.CP(C)C

| product | barrier (kJ/mol) | reaction energy (kJ/mol) |
|---|---|---|
| CP(C)CC(C)(C)CC(=O)O | 370 | -90 |
| CC(CCP(C)C)CC(=O)O | 389 | -92 |
| C=C(C)CC(C)=O.CP(C)O | 416 | 5 |

# C/C=C(/N)OP.C=C=C(N)NN

| product | barrier (kJ/mol) | reaction energy (kJ/mol) |
|---|---|---|
| C=C[C@@](N)(NN)[C@@H](C)C(=N)OP | 72 | -185 |

# C=C(C)c1cccs1

| product | barrier (kJ/mol) | reaction energy (kJ/mol) |
|---|---|---|
| CC1=C2SC=CC2C1 | 243 | 158 |
| C=C1CC12C=CCS2 | 408 | 185 |
| CC12CC3C=C[C-]1[S+]32 | 446 | 326 |
| CC1=CC12C=CCS2 | 453 | 210 |
| C#CC.c1ccsc1 | 491 | 169 |
| C.C#Cc1cccs1 | 509 | 150 |